COCC=C=O with 6 partners: lowest calculated barriers found (gas phase, no zero-point energy; relative to separate molecules; from a machine-learned potential)

hydrazine: COC/C=C(\[O-])[NH2+]N, barrier -7 ± 2 kJ/mol, ΔE -10 ± 2 kJ/mol
cyclopentadiene: COC[C@H]1C(=O)[C@H]2CC=C[C@@H]12, barrier 57 ± 2 kJ/mol, ΔE -106 ± 2 kJ/mol
phosphaethene: COCC1PCC1=O, barrier 65 ± 2 kJ/mol, ΔE -159 ± 2 kJ/mol
methanol: COCCC(=O)OC, barrier 152 ± 1 kJ/mol, ΔE -175 ± 1 kJ/mol
pyridine: CO/C=C/C(=O)N1C=CC=CC1, barrier 177 ± 4 kJ/mol, ΔE -55 ± 4 kJ/mol
phenol: COC/C=C1\O[C@H]2C=C[C@@H]1C=C2O, barrier 177 ± 2 kJ/mol, ΔE +84 ± 2 kJ/mol